Computed reactions and their energies (electronic energies, gas phase; reactants and products apart; closed-shell steps only)

[O-]C1=C[N+]#C/C1=C/C#CO
1. O=C=C=CC1=C=NC=C1O; energy change -18.0 ± 2.1 kcal/mol  ([1,7] hydrogen shift)
2. O=C1C=NC2=C1C2C#CO; energy change 12.2 ± 2.1 kcal/mol  (ring closure (ring of 3))

C[C@@H]1N[C@@]1(O)Br
1. Br.CC1NC1=O; energy change 13.6 ± 0.5 kcal/mol  (loss of hydrogen bromide)
2. CC(Br)C(=N)O; energy change -27.9 ± 0.4 kcal/mol
3. CC(N)C(=O)Br; energy change -28.4 ± 0.4 kcal/mol
4. C[CH-]/[NH+]=C(\O)Br; energy change 26.0 ± 0.4 kcal/mol  (ring opening)
5. C=CC(N)(O)Br; energy change -12.4 ± 0.4 kcal/mol

CSCCSC.N=C(O)C#[N+][S-]
1. C#[N+][S-].CSCCSC.N=C=O; energy change 3.1 ± 0.8 kcal/mol  (loss of isocyanic acid)
2. CSCC(SC)/C(=N\S)C(=N)O; energy change -26.6 ± 0.9 kcal/mol  (addition)

C=C1[C@@](C)(O)C[C@]1(C)O
1. CC(=O)[C@]1(C)C[C@]1(C)O; energy change -10.0 ± 0.4 kcal/mol
2. C=C1C(C)=CC1(C)O.O; energy change 13.6 ± 0.4 kcal/mol  (loss of water)
3. C=C(C(C)=O)C(C)(C)O; energy change -19.7 ± 0.4 kcal/mol
4. C=CC(C)(O)CC(C)=O; energy change -17.5 ± 0.4 kcal/mol
5. C.C=C1C(=O)CC1(C)O; energy change 8.3 ± 0.4 kcal/mol  (loss of methane)
6. C/C(O)=C\C(C)=C(/C)O; energy change -11.7 ± 0.4 kcal/mol

O=[N+]([O-])C1CC1=[SH+]
1. O=[N+](O)C1CC1=S; energy change 3.2 ± 0.5 kcal/mol  ([1,5] hydrogen shift)

CCCON=O
1. CCC=O.N=O; energy change 12.1 ± 2.0 kcal/mol
2. C=CC.O=NO; energy change 16.8 ± 0.4 kcal/mol  (loss of propene)
3. C=O.CCN=O; energy change 15.5 ± 0.4 kcal/mol  (loss of formaldehyde)
4. O=NCCCO; energy change -2.5 ± 0.4 kcal/mol
5. CC(CO)N=O; energy change -4.4 ± 0.5 kcal/mol